Calculated reactions (gas phase, electronic energies; relative to separate molecules; ±0.02 eV)

# C[C@@]1(O)O[C@H](N)[C@H]1P
  CC(=O)[C@H](P)[C@@H](N)O   barrier 1.76 eV

* * *

# NCCC(=O)O.c1cc[nH]c1
  NCCC(=O)OC1CC=CN1   barrier 1.53 eV  (addition)
  O=C(O)CCNC1CC=CN1   barrier 3.02 eV  (addition)
  NCCC(O)(O)c1cc[nH]c1   barrier 3.16 eV  (addition)

* * *

# CC(C)CN(CO)/C(O)=C/N
  C=O.CC(C)C/N=C(\O)CN   barrier 1.04 eV  (loss of formaldehyde)
  C=O.CC(C)C/N=C(/O)CN   barrier 1.90 eV  (loss of formaldehyde)
  C=O.CC(C)CN/C(O)=C/N   barrier 2.08 eV  (loss of formaldehyde)
  C[C@@H]1CN(CO)[C@](O)(CN)C1   barrier 3.50 eV

* * *

# CO.N#CCN
  COC(=N)CN   barrier 2.30 eV  (addition)
  C/N=C(\O)CN   barrier 3.50 eV

* * *

# C=N[C@@]1(CN)CCCC[C@H]1C
  C/N=C1\CCCCC1C.C=N   barrier 2.15 eV
  C/C=C/CCC/C(CN)=N\C   barrier 2.51 eV
  C=N.C=N[C@H]1CCCC[C@H]1C   barrier 4.54 eV

* * *

# CN.O=P(O)(O)O
  CNP(O)(O)(O)O   barrier 1.08 eV  (addition)
  C[NH2+]P(=O)([O-])O.O   barrier 1.75 eV
  NCP(O)(O)(O)O   barrier 1.90 eV  (addition)
  COP(N)(O)(O)O   barrier 3.50 eV

* * *

# CNC(C)SC
  C/C=N/C.CS   barrier 1.79 eV  (loss of methanethiol)
  C/C=N\C.CS   barrier 1.91 eV  (loss of methanethiol)
  C=CNC.CS   barrier 2.10 eV  (loss of methanethiol)
  CC([S-])[NH+](C)C   barrier 2.95 eV  ([1,3] shift of a group)
  C=CSC.CN   barrier 3.03 eV  (loss of methylamine)
  CNCCSC   barrier 3.45 eV
  C.C/N=C/SC   barrier 4.48 eV  (loss of methane)

* * *

# CC(C)(C)/C=C/C=O.S
  CC(C)(C)C(S)/C=C\O   barrier 1.04 eV  (addition)
  CC(C)(C)C(S)CC=O   barrier 2.07 eV  (addition)
  CC(C)(C)CC(S)C=O   barrier 2.18 eV  (addition)